Lowest calculated barriers found (gas phase, no zero-point energy; reactants and products apart; from a machine-learned potential, ±0.03 eV)

reaction, barrier, reaction energy (eV)
CNC.CSCN=C=N >> CSC/N=C(\[NH-])[NH+](C)C  0.60  -0.04
CBC.N=C=NCCCl >> C.CBC(Cl)CN=C=N  1.62  -0.09
CBC.N=C=NCCl >> CB(C)C(Cl)N=C=N.[H][H]  1.25  0.08
CC(=O)CCN=C=N.CCO >> CCOC(C)(O)CCN=C=N  1.54  -0.41
CC(=O)CCN=C=N.CCO >> CCO/C(N)=N\CCC(C)=O  1.61  -0.89
CCO.N=C=NCC(F)(F)F >> CCOC(=N)NCC(F)(F)F  1.24  -1.18
CCO.N=C=NCC(F)(F)F >> CCO/C(N)=N\CC(F)(F)F  1.45  -1.07
CCO.N=C=NCC(F)(F)F >> N/C(CCO)=N\CC(F)(F)F  3.58  -1.16
CCO.N=C=NCC(F)(F)F >> CC(O)F.N=C=NCC(F)F  4.20  -0.01
CCN=C=N.CCO >> CCNC(=N)OCC  1.43  -1.15
CCN=C=N.CCO >> CC/N=C(/N)OCC  1.50  -0.90